Calculated reaction path (gas phase, no zero-point energy; ±0.6 kcal/mol)

SCN1C=C1Cl → C=S.ClC1=NC1

10
reactant, positions in Å
S 1.37 -1.23 -0.63
C 0.74 0.45 -0.85
N -0.60 0.77 -0.32
C -1.43 -0.44 0.19
C -0.85 0.33 1.04
Cl -0.44 0.83 2.58
H 1.58 -1.17 0.69
H 1.44 1.17 -0.43
H 0.70 0.59 -1.92
H -2.08 -1.18 -0.20

10
transition state, 11.4 kcal/mol above the reactant
S 1.43 -1.18 -0.72
C 0.87 0.50 -0.88
N -0.51 0.64 -0.23
C -1.03 -0.72 0.44
C -0.65 0.40 1.08
Cl -0.11 1.10 2.49
H 0.14 -1.44 0.09
H 1.53 1.20 -0.38
H 0.73 0.78 -1.92
H -1.98 -1.16 0.18

10
product, -14.5 kcal/mol relative to the reactant
S 2.09 -1.18 -1.12
C 1.64 0.36 -1.29
N -0.97 0.73 0.02
C -1.22 -0.74 0.54
C -0.88 0.46 1.24
Cl -0.52 1.23 2.69
H -0.45 -1.46 0.28
H 1.92 1.12 -0.57
H 1.05 0.69 -2.13
H -2.25 -1.08 0.49

Changing bonds at start, saddle and product (Å; atoms numbered as listed): S1–H7 1.34, 1.54, 2.91; C2–N3 1.48, 1.54, 2.95; C4–H7 3.13, 1.42, 1.08


CC12CCSC1=CNO2 → C[C@@]12CCS[C@]1(C=N)O2 ([1,3] shift of a group)

18
reactant, positions in Å
C -1.26 1.05 -0.27
C -0.30 -0.13 -0.30
C 0.91 0.10 -1.19
C 1.86 1.00 -0.40
S 1.72 0.51 1.37
C 0.30 -0.43 1.05
C -0.33 -1.48 1.57
N -1.28 -2.02 0.64
O -1.00 -1.34 -0.61
H -1.68 1.21 -1.26
H -0.74 1.96 0.04
H -2.06 0.86 0.44
H 0.65 0.56 -2.15
H 1.37 -0.87 -1.38
H 2.89 0.88 -0.71
H 1.59 2.05 -0.49
H -0.19 -2.00 2.50
H -2.23 -1.75 0.88

18
transition state, 29.4 kcal/mol above the reactant
C -1.26 1.16 -0.26
C -0.42 -0.14 -0.37
C 0.86 0.10 -1.20
C 1.79 0.98 -0.38
S 1.47 0.57 1.40
C 0.17 -0.44 1.01
C -0.25 -1.63 1.57
N -1.26 -2.32 1.05
O -1.22 -1.16 -0.78
H -1.64 1.40 -1.25
H -0.66 1.99 0.11
H -2.09 1.00 0.42
H 0.62 0.57 -2.16
H 1.31 -0.87 -1.39
H 2.84 0.79 -0.57
H 1.59 2.04 -0.51
H 0.40 -2.14 2.27
H -2.04 -1.73 0.79

18
product, -21.8 kcal/mol relative to the reactant
C -1.60 0.66 -0.57
C -0.24 0.03 -0.50
C 0.92 0.67 -1.24
C 2.12 0.76 -0.30
S 2.00 -0.64 0.87
C 0.23 -0.77 0.65
C -0.58 -1.06 1.86
N -1.60 -1.83 1.88
O -0.20 -1.41 -0.55
H -1.96 0.63 -1.60
H -1.55 1.70 -0.25
H -2.30 0.12 0.06
H 0.65 1.67 -1.60
H 1.15 0.05 -2.10
H 3.07 0.68 -0.83
H 2.11 1.69 0.27
H -0.27 -0.56 2.77
H -1.73 -2.22 0.94

Changing bonds at start, saddle and product (Å; atoms numbered as listed): N8–O9 1.45, 2.17, 2.83; C6–O9 2.30, 2.38, 1.43